Partners for CC(=O)Oc1ccco1: lowest calculated barriers found (gas phase, electronic energies; relative to the pair in contact; products in contact)

| partner | products | barrier (kJ/mol) | reaction energy (kJ/mol) |
|---|---|---|---|
| methoxide | CC(=O)Oc1cc[c-]o1.CO | 9 ± 2 | 0 ± 2 |
| ammonium | CC(=O)/[O+]=C1/C=CCO1.N | 102 ± 3 | +68 ± 3 |
| bromide | CC(=O)O/C([O-])=C/C=C/Br | 174 ± 3 | +61 ± 3 |
| hydroxide | CC(=O)Oc1cc[c-]o1.O | 5 ± 2 | -14 ± 2 |
| dihydrogen phosphate | CC(=O)O/C([O-])=C/C=C/OP(=O)(O)O | 182 ± 4 | +40 ± 4 |
| acetaldehyde enolate | C=COC(C)=O.[O-]c1ccco1 | 26 ± 2 | -46 ± 2 |